Computed reactions and their energies (electronic energies, gas phase; reactants and products apart; closed-shell steps only)

Start: BC.BrC1CN1
1. CB[C@H]1N[C@@H]1Br.[H][H]; ΔE = -2.2 ± 0.4 kcal/mol
2. BC1(Br)CN1.C; ΔE = -5.8 ± 0.4 kcal/mol
3. C1CN1.CBBr; ΔE = -34.9 ± 0.4 kcal/mol
4. C/[NH+]=C\[BH-](C)Br; ΔE = -63.1 ± 0.5 kcal/mol

Start: C1CN1.CS
1. CSCCN; ΔE = -35.9 ± 0.3 kcal/mol
2. CNCSC; ΔE = -29.9 ± 0.4 kcal/mol

Start: C1CN1.C=[N+]=[N-]
1. N#N.[CH2-][NH+]1CC1; ΔE = -6.6 ± 0.4 kcal/mol  (substitution at carbon)
2. C=N.C=NN=C; ΔE = -10.8 ± 0.4 kcal/mol
3. C=[N+]=NCC[NH-]; ΔE = 30.5 ± 2.0 kcal/mol
4. C=NN1CCN1; ΔE = -5.7 ± 0.4 kcal/mol

Start: S.SC1CN1
1. CNC(S)S; ΔE = -26.7 ± 0.3 kcal/mol

Start: C=C(CN)O/C(=C/C)CC
1. CC[C@H]1O/C(=C\N)C[C@@H]1C; ΔE = -22.9 ± 0.7 kcal/mol

Start: C=C(N)OCC.CC(O)(O)N=N
1. CCOC(N)CCC(O)(O)N=N; ΔE = -18.2 ± 0.8 kcal/mol  (addition)

Start: CCS/C=C(\C)CSC
1. C=C(C)CSCC.C=S; ΔE = 28.7 ± 0.6 kcal/mol
2. CCS[C@H]1C[C@H]1CSC; ΔE = 11.9 ± 0.6 kcal/mol

Start: FC(F)C1CN1.O=CO
1. O.O=CN1CC1C(F)F; ΔE = 4.7 ± 0.6 kcal/mol
2. CC(NC(=O)O)C(F)F; ΔE = -51.0 ± 0.6 kcal/mol
3. O.O=C[C@H]1N[C@H]1C(F)F; ΔE = 8.2 ± 0.6 kcal/mol
4. OC(O)C1(C(F)F)CN1; ΔE = -3.7 ± 0.6 kcal/mol  (addition)
5. OC(O)C(F)(F)C1CN1; ΔE = -2.4 ± 0.6 kcal/mol  (addition)